Calculated reaction energies (gas phase, electronic energies; relative to the pair in contact; products in contact; ±0.5 kcal/mol)

**CP(C)C1CO1.[OH-]**
  CP(C)[C-]1CO1.O   reaction energy 6.8 kcal/mol  (hydrogen transfer between molecules)
  O.[CH2-]P(C)C1CO1   reaction energy 4.7 kcal/mol  (hydrogen transfer between molecules)
  CP(C)C1[CH-]O1.O   reaction energy 13.3 kcal/mol  (hydrogen transfer between molecules)
  CP(C)C(O)C[O-]   reaction energy -31.7 kcal/mol